Calculated reactions, lowest barriers found (gas phase, electronic energies; products apart; closed-shell steps only)

CB/C(=C\SC)CC
* CBC(C)(C=S)CC, reaction energy 3.7 ± 0.6 kcal/mol, barrier 68.8 ± 0.6 kcal/mol  ([1,3] shift of a group)

CC1=CCOC1=C=S
* C=C/C(C)=C(\[O-])C#[S+], reaction energy 23.6 ± 2.1 kcal/mol, barrier 40.9 ± 0.6 kcal/mol  (ring opening)
* Cc1ccoc1C=S, reaction energy -28.4 ± 0.6 kcal/mol, barrier 63.2 ± 0.6 kcal/mol  ([1,5] hydrogen shift)
* CC(=C=C=S)CC=O, reaction energy 6.3 ± 0.6 kcal/mol, barrier 72.0 ± 2.1 kcal/mol

C/C(CO)=C(\N)C(O)Cl
* CC(Cl)(CO)/C(N)=C/O, reaction energy -2.6 ± 0.6 kcal/mol, barrier 22.4 ± 0.6 kcal/mol  ([1,3] shift of a group)
* C/C(CO)=C(\N)C=O.Cl, reaction energy 6.3 ± 0.6 kcal/mol, barrier 29.7 ± 0.6 kcal/mol  (loss of hydrogen chloride)
* C[C@@H](CO)[C@](N)(Cl)C=O, reaction energy -8.1 ± 0.6 kcal/mol, barrier 41.0 ± 0.6 kcal/mol
* C=C(C)[C@@](N)(O)[C@@H](O)Cl, reaction energy -6.7 ± 0.6 kcal/mol, barrier 58.1 ± 0.6 kcal/mol  ([1,3] shift of a group)
* C=C(C)/C(N)=C(/O)Cl.O, reaction energy 13.1 ± 0.6 kcal/mol, barrier 61.9 ± 0.6 kcal/mol  (loss of water)